Lowest calculated barriers found (electronic energies, gas phase; reactants and products apart; from a machine-learned potential)

reactant: BO.O=C(Cl)CBr
product: OBOC(Cl)CBr
barrier: 71 ± 2 kJ/mol
reaction energy: -202 ± 2 kJ/mol

reactant: BO.O=C(Cl)CBr
product: ClC1(CBr)O[BH2-][OH+]1
barrier: 92 ± 2 kJ/mol
reaction energy: 49 ± 2 kJ/mol

reactant: BO.O=C(Cl)CBr
product: BOC(=O)CBr.Cl
barrier: 126 ± 2 kJ/mol
reaction energy: -9 ± 2 kJ/mol

reactant: BO.O=C(Cl)CBr
product: BOC(O)(Cl)CBr
barrier: 178 ± 2 kJ/mol
reaction energy: -12 ± 2 kJ/mol

* * *

reactant: CN/C=C(\C=O)C(C)Cl
product: C/N=C/C(=C\O)C(C)Cl
barrier: 35 ± 3 kJ/mol
reaction energy: 17 ± 3 kJ/mol

reactant: CN/C=C(\C=O)C(C)Cl
product: C/C=C(/C=O)C(Cl)NC
barrier: 107 ± 3 kJ/mol
reaction energy: 29 ± 3 kJ/mol

reactant: CN/C=C(\C=O)C(C)Cl
product: CO/C=C(\C=N)C(C)Cl
barrier: 340 ± 3 kJ/mol
reaction energy: 78 ± 3 kJ/mol

* * *

reactant: COCC(=O)C(C)S[SiH3]
product: C/C=C(/COC)[OH+][SiH2][S-]
barrier: 206 ± 3 kJ/mol
reaction energy: 8 ± 3 kJ/mol

reactant: COCC(=O)C(C)S[SiH3]
product: C=C(O)C(C)S[SiH3].C=O
barrier: 262 ± 3 kJ/mol
reaction energy: 71 ± 3 kJ/mol

reactant: COCC(=O)C(C)S[SiH3]
product: CO/C=C(/O)C(C)S[SiH3]
barrier: 285 ± 3 kJ/mol
reaction energy: 43 ± 3 kJ/mol

reactant: COCC(=O)C(C)S[SiH3]
product: COC/C(O)=C(/C)S[SiH3]
barrier: 295 ± 3 kJ/mol
reaction energy: 20 ± 3 kJ/mol

reactant: COCC(=O)C(C)S[SiH3]
product: CO[SiH2]SC(C)C(C)=O
barrier: 312 ± 3 kJ/mol
reaction energy: -187 ± 3 kJ/mol

reactant: COCC(=O)C(C)S[SiH3]
product: CC1S[SiH2]CC1=O.CO
barrier: 318 ± 9 kJ/mol
reaction energy: -59 ± 3 kJ/mol

reactant: COCC(=O)C(C)S[SiH3]
product: C.CC(S[SiH3])C(=O)C=O
barrier: 379 ± 9 kJ/mol
reaction energy: 5 ± 3 kJ/mol

* * *

reactant: O=C1C[C@@]2(F)S[C@@H]12
product: C=C(F)SC=C=O
barrier: 151 ± 2 kJ/mol
reaction energy: -1 ± 2 kJ/mol

reactant: O=C1C[C@@]2(F)S[C@@H]12
product: O=C1CC(F)=CS1
barrier: 200 ± 2 kJ/mol
reaction energy: -128 ± 2 kJ/mol

reactant: O=C1C[C@@]2(F)S[C@@H]12
product: O=C1CC(F)=C1S
barrier: 218 ± 9 kJ/mol
reaction energy: -25 ± 2 kJ/mol

reactant: O=C1C[C@@]2(F)S[C@@H]12
product: O=C1C=C(F)C1S
barrier: 248 ± 2 kJ/mol
reaction energy: -9 ± 2 kJ/mol

reactant: O=C1C[C@@]2(F)S[C@@H]12
product: O=C1CC(=S)C1F
barrier: 290 ± 9 kJ/mol
reaction energy: 7 ± 2 kJ/mol

* * *

reactant: C#N.O=C(Cl)CF
product: O=C(CF)/N=C\Cl
barrier: 153 ± 2 kJ/mol
reaction energy: -28 ± 2 kJ/mol

reactant: C#N.O=C(Cl)CF
product: N=CO/C(Cl)=C\F
barrier: 189 ± 2 kJ/mol
reaction energy: 56 ± 2 kJ/mol

reactant: C#N.O=C(Cl)CF
product: [C-]#[N+]C(O)(Cl)CF
barrier: 261 ± 2 kJ/mol
reaction energy: 54 ± 2 kJ/mol

reactant: C#N.O=C(Cl)CF
product: O=C(/C=N\Cl)CF
barrier: 266 ± 2 kJ/mol
reaction energy: 101 ± 2 kJ/mol

* * *

reactant: C=CC=C.O=C(O)CC(=O)Cl
product: O=C(O)CC1(Cl)CC=CCO1
barrier: 126 ± 3 kJ/mol
reaction energy: -84 ± 3 kJ/mol

reactant: C=CC=C.O=C(O)CC(=O)Cl
product: C=CCCOC(=O)CC(=O)Cl
barrier: 156 ± 3 kJ/mol
reaction energy: -54 ± 3 kJ/mol

reactant: C=CC=C.O=C(O)CC(=O)Cl
product: C/C=C\CC(C(=O)O)C(=O)Cl
barrier: 193 ± 3 kJ/mol
reaction energy: -96 ± 3 kJ/mol

reactant: C=CC=C.O=C(O)CC(=O)Cl
product: C=CCCO/C(O)=C\C(=O)Cl
barrier: 203 ± 3 kJ/mol
reaction energy: 25 ± 3 kJ/mol

* * *

reactant: CCOC(Cl)C#COC
product: CC=O.COC=C=CCl
barrier: 184 ± 3 kJ/mol
reaction energy: -10 ± 3 kJ/mol

reactant: CCOC(Cl)C#COC
product: C=[O+]/[C-]=C/C(Cl)OCC
barrier: 276 ± 3 kJ/mol
reaction energy: 167 ± 3 kJ/mol

reactant: CCOC(Cl)C#COC
product: C=C.COC#CC(O)Cl
barrier: 301 ± 3 kJ/mol
reaction energy: 78 ± 3 kJ/mol

* * *

reactant: C=CC=C.O=C(Cl)CF
product: FCC1(Cl)CC=CCO1
barrier: 109 ± 3 kJ/mol
reaction energy: -93 ± 3 kJ/mol

reactant: C=CC=C.O=C(Cl)CF
product: C=CC(Cl)CC(=O)CF
barrier: 145 ± 3 kJ/mol
reaction energy: -72 ± 3 kJ/mol

reactant: C=CC=C.O=C(Cl)CF
product: C=CC(C)O/C(Cl)=C\F
barrier: 169 ± 3 kJ/mol
reaction energy: 29 ± 3 kJ/mol

reactant: C=CC=C.O=C(Cl)CF
product: C=C=CCC(O)(Cl)CF
barrier: 183 ± 3 kJ/mol
reaction energy: 1 ± 3 kJ/mol